Lowest calculated barriers found (electronic energies, gas phase; products apart)

From C=C/C(NO)=C(/Br)CC
→ C/C=C(Br)/C(=C\C)NO: energy change -1.5 ± 0.6 kcal/mol, Ea = 38.6 ± 0.7 kcal/mol  ([1,5] hydrogen shift)
→ C=CC(=N)C(O)(Br)CC: energy change -41.0 ± 0.6 kcal/mol, Ea = 46.4 ± 2.1 kcal/mol  ([1,3] shift of a group)
→ CC[C@]1(Br)C[C@@H](O)C1=N: energy change -36.9 ± 0.6 kcal/mol, Ea = 69.6 ± 2.1 kcal/mol

From CNC1(O)CCNPN1
→ C/N=C1/CCNPN1.O: energy change 7.3 ± 0.7 kcal/mol, Ea = 38.2 ± 0.6 kcal/mol  (loss of water)
→ CN.O=C1CCNPN1: energy change 0.6 ± 0.6 kcal/mol, Ea = 38.9 ± 0.6 kcal/mol  (loss of methylamine)
→ CNC1=NPNCC1.O: energy change 4.0 ± 0.6 kcal/mol, Ea = 41.8 ± 0.7 kcal/mol  (loss of water)
→ C/N=C1\CCNPN1.O: energy change 8.7 ± 0.6 kcal/mol, Ea = 44.3 ± 0.6 kcal/mol  (loss of water)
→ CNC(=O)CCNPN: energy change -11.0 ± 0.7 kcal/mol, Ea = 48.4 ± 0.7 kcal/mol

From C/C=C(/C=S)CNS
→ CC/C(=C\[S-])C[NH+]=S: energy change 14.6 ± 2.1 kcal/mol, Ea = 20.6 ± 0.6 kcal/mol  ([1,5] hydrogen shift)
→ CC1SNC/C1=C/S: energy change -16.0 ± 0.6 kcal/mol, Ea = 24.9 ± 0.6 kcal/mol
→ CCC1(C=S)CN1S: energy change 14.2 ± 0.6 kcal/mol, Ea = 58.4 ± 2.1 kcal/mol